Easiest reactions found, calculated (gas phase, electronic energies; products apart; closed-shell steps only; ±0.6 kcal/mol)

product, reaction energy, barrier (kcal/mol)

Reactions of C=CC(Cl)C(=O)CN=C
O=C1C=NCCCC1Cl	-19	45
C=C/C(Cl)=C(/[O-])C[NH+]=C	37	46  ([1,4] hydrogen shift)
C#N.C=CC(Cl)C(=C)O	9	51  (loss of hydrogen cyanide)
C[C@@H]1CN=CC(=O)[C@@H]1Cl	-26	55
C=C[C@@H](Cl)[C@H]1C=NCO1	-7	55
C=CC(Cl)/C([O-])=C/[NH+]=C	10	63  ([1,2] hydrogen shift)
C=C/C(Cl)=C(\O)CN=C	2	70  ([1,3] hydrogen shift)


Reactions of C=C1OCN/C1=N\OC
C=N/C(=N\OC)C(=C)O	10	60